Calculated start, saddle point and product (electronic energies, gas phase; from a machine-learned potential, ±0.6 kcal/mol)

C=CC(CS)N=C → C=CC1CSCN1

Reactant (Å):
C 2.1 -1.1 0.3
C 1.1 -1.0 -0.6
C -0.0 -0.0 -0.4
C -1.3 -0.8 -0.3
S -2.8 0.2 -0.3
N 0.1 0.8 0.8
C 0.1 2.0 0.7
H 2.9 -1.8 0.1
H 2.2 -0.5 1.2
H 1.1 -1.6 -1.5
H -0.1 0.6 -1.3
H -1.4 -1.5 -1.2
H -1.3 -1.4 0.6
H -2.6 0.8 0.8
H 0.1 2.5 -0.3
H 0.2 2.6 1.6

Transition state (Å), 38.2 kcal/mol above it:
C 1.7 -1.4 0.8
C 1.0 -1.2 -0.3
C 0.0 -0.0 -0.5
C -1.4 -0.5 -0.8
S -2.7 0.5 -0.0
N -0.0 0.9 0.6
C 0.0 2.1 0.5
H 2.3 -2.2 1.0
H 1.7 -0.7 1.7
H 1.0 -1.9 -1.1
H 0.4 0.5 -1.4
H -1.6 -0.6 -1.9
H -1.5 -1.6 -0.4
H -0.7 0.5 1.3
H 0.5 2.6 -0.4
H -0.3 2.8 1.3

Product (Å), at -14.4 kcal/mol:
C 1.9 -1.3 0.7
C 1.1 -1.2 -0.3
C 0.2 0.0 -0.5
C -1.2 -0.4 -0.8
S -2.3 1.0 -0.4
N 0.1 0.9 0.7
C -0.9 1.8 0.4
H 2.6 -2.2 0.8
H 2.0 -0.6 1.5
H 1.0 -1.9 -1.1
H 0.6 0.6 -1.3
H -1.3 -0.7 -1.9
H -1.5 -1.3 -0.2
H -0.1 0.3 1.5
H -0.5 2.6 -0.2
H -1.3 2.3 1.4

Changing bonds at start, saddle and product (Å; atoms numbered as listed): S5–H14 1.34, 2.35, 2.99; S5–C7 3.64, 3.20, 1.86; N6–H14 2.73, 1.04, 1.01


C/C=C1\C(O)=CCS[Si]1(C)O → C=CC1=C(O)CCS[Si]1(C)O ([1,5] hydrogen shift)

Reactant (Å):
C 1.6 2.4 0.7
C 0.5 1.4 0.9
C 0.1 0.4 0.1
C 0.6 0.2 -1.2
O 0.7 1.3 -2.0
C 1.0 -1.1 -1.7
C 0.9 -2.3 -0.8
S -0.8 -2.7 -0.2
Si -1.2 -0.8 0.7
C -2.9 -0.2 0.2
O -1.3 -0.8 2.4
H 2.2 2.1 -0.2
H 1.2 3.3 0.5
H 2.3 2.4 1.5
H 0.1 1.4 1.9
H 1.0 1.0 -2.9
H 1.3 -1.2 -2.7
H 1.6 -2.2 0.0
H 1.2 -3.2 -1.4
H -3.7 -1.0 0.5
H -3.2 0.7 0.8
H -3.0 -0.0 -0.8
H -0.6 -1.4 2.8

Transition state (Å), 62.1 kcal/mol above it:
C 2.0 1.6 0.4
C 0.7 1.3 0.8
C -0.3 0.7 0.0
C 0.2 0.5 -1.3
O 0.3 1.6 -2.1
C 1.1 -0.5 -1.4
C 1.0 -1.8 -0.5
S -0.8 -2.3 -0.3
Si -1.4 -0.6 0.7
C -3.3 -0.4 0.4
O -1.3 -0.6 2.4
H 1.9 0.3 -0.6
H 2.1 2.2 -0.6
H 2.7 1.8 1.1
H 0.5 1.3 1.9
H 0.9 1.4 -2.8
H 1.6 -0.7 -2.3
H 1.4 -1.6 0.5
H 1.5 -2.6 -1.0
H -3.8 -1.2 0.7
H -3.6 0.5 1.0
H -3.4 -0.2 -0.6
H -0.5 -1.0 2.7

Product (Å), at 0.2 kcal/mol:
C 0.4 3.0 0.5
C -0.0 1.8 0.8
C 0.1 0.5 0.1
C 1.0 0.3 -0.9
O 1.7 1.4 -1.4
C 1.2 -1.0 -1.6
C 1.0 -2.2 -0.8
S -0.8 -2.5 -0.4
Si -1.0 -0.8 0.8
C -2.8 -0.3 0.7
O -0.7 -1.1 2.4
H 2.3 -1.0 -1.9
H 0.9 3.2 -0.4
H 0.2 3.9 1.1
H -0.6 1.7 1.8
H 2.3 1.0 -2.1
H 0.6 -1.0 -2.6
H 1.6 -2.2 0.1
H 1.3 -3.1 -1.4
H -3.4 -1.1 1.1
H -3.0 0.6 1.3
H -3.1 -0.1 -0.3
H 0.2 -1.3 2.6

Bond lengths, start to saddle to product (Å; atoms in order): C1–H12 1.09, 1.68, 5.05; C6–H12 3.70, 1.34, 1.10


C=C1CCCN1 → C=CCC(C)=N

Reactant (Å):
C -1.2 1.2 1.5
C -0.4 0.6 0.6
C 0.8 -0.1 0.8
C 0.8 -1.2 -0.4
C 0.1 -0.4 -1.5
N -0.7 0.6 -0.8
H -0.9 1.1 2.5
H -2.1 1.7 1.3
H 0.9 -0.6 1.8
H 1.7 0.5 0.7
H 0.2 -2.0 -0.1
H 1.8 -1.5 -0.6
H 0.9 0.1 -2.1
H -0.5 -1.0 -2.1
H -1.6 0.8 -1.1

Transition state (Å), 77.4 kcal/mol above it:
C -1.3 1.1 0.5
C -0.8 -0.1 0.9
C 0.7 -0.2 0.8
C 1.0 0.2 -0.6
C 1.1 -0.8 -1.6
N -1.5 -1.2 1.1
H -0.8 2.0 0.8
H -2.3 1.2 0.1
H 1.2 0.5 1.5
H 1.1 -1.2 1.0
H -0.0 0.8 -0.8
H 1.8 1.0 -0.7
H 0.7 -1.8 -1.4
H 1.4 -0.6 -2.6
H -2.5 -1.0 1.0

Product (Å), at 7.9 kcal/mol:
C -1.3 1.3 0.4
C -0.9 -0.1 0.7
C 0.6 -0.3 0.6
C 1.2 -0.1 -0.7
C 1.7 -1.1 -1.5
N -1.6 -1.0 1.0
H -0.8 2.0 1.0
H -2.4 1.4 0.5
H 1.1 0.3 1.4
H 0.8 -1.4 0.9
H -1.1 1.6 -0.6
H 1.2 0.9 -1.1
H 1.7 -2.1 -1.2
H 2.1 -0.8 -2.5
H -2.6 -0.7 1.0

Bond lengths, start to saddle to product (Å; atoms in order): C4–H11 1.09, 1.20, 2.82; C5–N6 1.46, 3.73, 4.17; C1–H11 3.82, 1.86, 1.09